Isomers by computed energy, kcal/mol (gas phase, electronic energies; best shapes found; from a machine-learned potential, ±0.6 kcal/mol)

C#CC/C(=N\C)S(C)=O  0
C=NC1(S(C)=O)CC1=C  5
C#CC/C(=N\[CH2-])[S+](C)O  25
C#CC/C(=N\C)[S+]([CH2-])O  28

---

C=CC(=O)CCC=S  0
C=CC1CC=CSO1  12
C1=CC2CC[S+]([CH-]1)O2  27

---

C[C@H](Br)N(BS)[C@]1(C)CO1  0
C/C(=N/C(C)Br)OCBS  10
C=C(NC(C)Br)OCBS  17

---

CC(N)N(S)C=O  0
N=CCC(O)NS  17
N[C@H]1C[C@H](O)N1S  20